Computed reactions and their energies (gas phase, electronic energies; reactants and products apart; ±0.4 kcal/mol)

{"reactant": "CC(C)C#N.F", "reactions_kcal_mol": [{"product": "CC(C)C(=N)F", "reaction_energy": -3.7, "type": "addition"}, {"product": "C#N.CC(C)F", "reaction_energy": 14.4}, {"product": "C.CC(F)C#N", "reaction_energy": 13.1}]}